Computed reactions, easiest found (gas phase, no zero-point energy; relative to separate molecules; products apart, ions in contact; closed-shell steps only)

From C[C@@H]1[C@H](C)O[C@@H]1C(=O)O
* C/C=C\C(=O)O.CC=O, barrier 64.4 ± 2.0 kcal/mol, ΔE 3.7 ± 0.4 kcal/mol  (retro-[2+2] cycloaddition)


From CCCC(O)(CC)N(C)N
* CCC/C(CC)=[N+](\C)[NH-].O, barrier 44.9 ± 0.7 kcal/mol, ΔE 26.6 ± 0.7 kcal/mol  (loss of water)
* CC.CCCC(=O)N(C)N, barrier 80.1 ± 0.7 kcal/mol, ΔE -2.9 ± 0.7 kcal/mol  (loss of ethane)
* CCC.CCC(=O)N(C)N, barrier 84.7 ± 0.7 kcal/mol, ΔE -3.0 ± 0.7 kcal/mol


From C=C(Cl)CO.FC1=NCSC1
* OC[C@@H](Cl)C[C@]1(F)CSC=N1, barrier 35.5 ± 0.8 kcal/mol, ΔE -30.1 ± 0.8 kcal/mol  (addition)
* O/C=C(/Cl)CC1(F)CSCN1, barrier 35.5 ± 0.8 kcal/mol, ΔE -21.1 ± 0.8 kcal/mol  (addition)
* C[C@@](Cl)(CO)[C@]1(F)CSC=N1, barrier 37.3 ± 0.8 kcal/mol, ΔE -32.9 ± 0.8 kcal/mol  (addition)
* CC(Cl)(CO)N1CSC=C1F, barrier 38.7 ± 0.8 kcal/mol, ΔE -9.3 ± 0.8 kcal/mol  (addition)
* O/C=C(/Cl)CN1CSCC1F, barrier 43.4 ± 0.8 kcal/mol, ΔE -14.6 ± 0.8 kcal/mol  (addition)
* C=N[C@@]1(F)CSC[C@@]1(Cl)CO, barrier 46.7 ± 0.8 kcal/mol, ΔE -19.7 ± 0.8 kcal/mol
* OCC(Cl)CN1CSC=C1F, barrier 48.0 ± 0.8 kcal/mol, ΔE -7.1 ± 0.8 kcal/mol  (addition)


From COC/C(O)=[O+]/C(F)(F)F
* C[OH+]CC(=O)OC(F)(F)F, barrier 4.4 ± 0.7 kcal/mol, ΔE 1.3 ± 0.7 kcal/mol  ([1,4] hydrogen shift)
* COCC#[O+].F.O=C(F)F, barrier 41.1 ± 0.7 kcal/mol, ΔE 15.3 ± 0.7 kcal/mol
* C=[O+]CC(O)OC(F)(F)F, barrier 47.4 ± 0.7 kcal/mol, ΔE 15.4 ± 0.7 kcal/mol  ([1,4] hydrogen shift)
* COCC(=[OH+])F.O=C(F)F, barrier 49.1 ± 0.7 kcal/mol, ΔE 6.0 ± 0.7 kcal/mol